Isomers by computed energy, kcal/mol (gas phase, electronic energies; best shapes found; machine-learned potential)

CC/C=C/COC(=N)Cc1ccc(Cl)cc1 < C=C(CC)COC(=N)Cc1ccc(Cl)cc1 < N=C(Cc1ccc(Cl)cc1)OCC1CCC1
0.0, 0.6 ± 1.1, 4.3 ± 1.1

---

C=C(N)[SiH](Cl)CC < CC(=N)[SiH2]C(C)Cl < C=C(N)[SiH2]C(C)Cl < C[C@H]1[SiH2][C@@]1(N)CCl < [CH-]=C([NH3+])[SiH2]C(C)Cl
0.0, 40.2 ± 0.5, 40.3 ± 0.5, 59.9 ± 0.5, 102.1 ± 0.5